Isomers by computed energy, kcal/mol (gas phase, electronic energies; best shapes found; ±0.5 kcal/mol)

O=C(F)C1=COC1  0.0
O=CC1=C(F)OC1  13.8
O=C=C1COC1F  15.7
O=CC1=COC1F  16.0

CC(C=O)PCO  0.0
C/C(CO)=P/CO  10.8
C=C(CO)PCO  10.9
C/C(CO)=P\CO  12.0
CC1(PCO)CO1  19.4
C=[PH](O)C1(C)CO1  22.8
[CH2-]/[O+]=C(/C)PCO  64.5